Easiest reactions found, calculated (gas phase, electronic energies; reactants and products apart; closed-shell steps only; machine-learned potential)

Reactions of C=C(SN=O)N(C)CC

| product | barrier (kcal/mol) | reaction energy (kcal/mol) |
|---|---|---|
| CCN(C)C(=S)CN=O | 9 ± 1 | -11 ± 1 |
| C/N=C(\C)SN=O.C=C | 58 ± 1 | 18 ± 1 |
| CCC/C(=N/C)SN=O | 81 ± 1 | -10 ± 1 |

* * *

Reactions of C=NC(F)CO.CCc1ccn(Cl)n1

| product | barrier (kcal/mol) | reaction energy (kcal/mol) |
|---|---|---|
| CCC1=NN(Cl)C(C/N=C(\F)CO)C1 | 41 ± 1 | -14 ± 1 |
| CCC1=NN(Cl)CC1C/N=C(\F)CO | 45 ± 1 | -12 ± 1 |
| C=N[C@H](F)CO[C@@H]1CC(CC)=NN1Cl | 53 ± 1 | 2 ± 1 |
| C=N[C@H](F)[C@@H](O)[C@@H]1CN(Cl)N=C1CC | 68 ± 2 | -7 ± 1 |

* * *

Reactions of COCC1=NN(C)CN1

| product | barrier (kcal/mol) | reaction energy (kcal/mol) |
|---|---|---|
| COCC1=N[NH+](C)C[N-]1 | 57 ± 1 | 22 ± 1 |
| C=C1NCN(C)N1.C=O | 61 ± 1 | 24 ± 1 |
| C=NCNC(=N)COC | 75 ± 1 | -8 ± 1 |
| CO/C=C1\NCN(C)N1 | 77 ± 1 | 17 ± 1 |